Lowest calculated barriers found (electronic energies, gas phase; products apart; machine-learned potential, ±0.8 kcal/mol)

# C=C1CNCC1=C=O
→ O=C1CC2=C1CNC2: reaction energy 11.8 kcal/mol, barrier 37.6 kcal/mol
→ C=NCC(=C)C=C=O: reaction energy 11.7 kcal/mol, barrier 60.0 kcal/mol
→ C=NCC(C)=C=C=O: reaction energy 24.1 kcal/mol, barrier 73.1 kcal/mol
→ C=C(C=N)C(=C)C=O: reaction energy 1.4 kcal/mol, barrier 79.0 kcal/mol
→ C=C(C)C(=C=O)C=N: reaction energy -0.8 kcal/mol, barrier 81.9 kcal/mol
→ CC12CN1CC2=C=O: reaction energy 32.2 kcal/mol, barrier 91.9 kcal/mol
→ C=CC(=C=O)CN=C: reaction energy 12.8 kcal/mol, barrier 106.3 kcal/mol


# OB(O)CC(=[OH+])O[B-](F)(F)F
→ C=C(O)[O+](B(O)O)[B-](F)(F)F: reaction energy 15.4 kcal/mol, barrier 37.0 kcal/mol
→ C=C=O.FB(F)F.OB(O)O: reaction energy 35.9 kcal/mol, barrier 49.3 kcal/mol
→ OB1CC(O)(O)[O+]1[B-](F)(F)F: reaction energy 28.5 kcal/mol, barrier 59.4 kcal/mol
→ OB1CC(O)([OH+][B-](F)(F)F)O1: reaction energy 35.2 kcal/mol, barrier 59.8 kcal/mol
→ FB(F)F.OB(O)C=C(O)O: reaction energy 28.6 kcal/mol, barrier 70.6 kcal/mol
→ OB(O)/C=C(/O)[OH+][B-](F)(F)F: reaction energy 22.9 kcal/mol, barrier 70.6 kcal/mol


# C=N[C@@]1(C)O[SiH2]C(=C)C[C@H]1C
→ C=C(/C=C/C)[SiH2]O/C(C)=N\C: reaction energy 7.5 kcal/mol, barrier 51.6 kcal/mol
→ C=C1C[C@@H](C)C(C)=[N+](C)[Si@@H]1[O-]: reaction energy -10.4 kcal/mol, barrier 54.7 kcal/mol
→ C=CC(C)(N=C)O[SiH2]C(=C)C: reaction energy 21.3 kcal/mol, barrier 61.3 kcal/mol
→ C=N[C@@]1(C)O[SiH2][C@@H]2CC[C@@H]1C2: reaction energy 48.5 kcal/mol, barrier 106.0 kcal/mol